Computed reactions and their energies (electronic energies, gas phase; relative to separate molecules; products apart, ions in contact; closed-shell steps only; from a machine-learned potential)

# CC1=C(F)CN1C
- C=C(F)/C(C)=N/C: ΔE = -18.8 ± 0.5 kcal/mol
- C=C(F)/C(C)=N\C: ΔE = -17.6 ± 0.5 kcal/mol
- C=C1[C-](F)C[NH+]1C: ΔE = 50.1 ± 0.5 kcal/mol
- C/C(F)=C1/CN1C: ΔE = 8.6 ± 0.5 kcal/mol
# C=C(C)C(=O)Cl.CNOC#CF
- CN(OC#CF)C(C)(C)C(=O)Cl: ΔE = -19.0 ± 0.8 kcal/mol
# CCC/C(C)=C(\O)N1CC1N
- CCCC(C)/C(O)=N/CC=N: ΔE = -23.6 ± 0.8 kcal/mol
- CCCC(C)/C(O)=N\C=C\N: ΔE = -27.8 ± 0.8 kcal/mol
# FCC(F)=C=S.N=C([SiH3])CO
- OC/C([SiH3])=[NH+]\C([S-])=C(/F)CF: ΔE = -16.3 ± 0.8 kcal/mol
- N=C(CO)[SiH2]S/C=C(/F)CF: ΔE = -55.2 ± 0.8 kcal/mol
- FC/C(F)=C/[S-].N=C([SiH3])C=[OH+]: ΔE = 11.3 ± 2.1 kcal/mol
# CO/N=C/C(N)S
- CO/N=C/C([NH3+])[S-]: ΔE = 18.3 ± 0.5 kcal/mol
- CON[C@H]1S[C@@H]1N: ΔE = 8.3 ± 0.5 kcal/mol
- CON/C=C(/N)S: ΔE = 9.6 ± 0.5 kcal/mol
- CON[C@H]1N[C@@H]1S: ΔE = 25.1 ± 0.5 kcal/mol
# O=C=CC1CCCO1
- O=C/C=C\CCC=O: ΔE = -1.3 ± 0.3 kcal/mol
- O=C=C=CCCCO: ΔE = 24.2 ± 0.3 kcal/mol
- C#CO.C1=COCC1: ΔE = 55.1 ± 0.3 kcal/mol
- O=C[C@H]1[C@@H]2CCO[C@H]12: ΔE = 7.7 ± 0.3 kcal/mol
- O=C=C/C=C/CCO: ΔE = 7.8 ± 0.3 kcal/mol
- O=C=CCCCC=O: ΔE = -0.7 ± 0.3 kcal/mol
- O=C1C[C@H]2C[C@@H]1CO2: ΔE = -16.3 ± 0.3 kcal/mol
- C=CCC(O)C=C=O: ΔE = 9.0 ± 0.3 kcal/mol
# C=C/C(N)=C(\N)NC=N
- C/C=C(/N)C(=N)NC=N: ΔE = -4.1 ± 0.6 kcal/mol
- C=C/C(N)=C(\[NH3+])[N-]C=N: ΔE = 39.9 ± 0.7 kcal/mol
# C=C(F)/C(PC=O)=C(/C)Cl
- C=C(F)C(=P)C(C)Cl.[C-]#[O+]: ΔE = -1.1 ± 0.7 kcal/mol
- C[C@]1(Cl)O[C@H]2CC(F)=C1P2: ΔE = 44.0 ± 0.8 kcal/mol